Calculated reaction energies (electronic energies, gas phase; relative to the pair in contact; products in contact; closed-shell steps only)

Reactant: [N-]=[N+]=[N-].c1cc[nH]c1
Product: C1=C[C@H]2N=N[N-][C@H]2N1
Reaction energy: 30.6 ± 0.6 kcal/mol

Reactant: C=[N+]([O-])[O-].COCC(=O)F
Product: COCC[N+](=O)[O-].[C-]#[O+].[F-]
Reaction energy: -1.1 ± 0.7 kcal/mol

Reactant: C=[N+]([O-])[O-].COCC(=O)F
Product: O=N[O-].[CH2-][O+](C)CC(=O)F
Reaction energy: 63.4 ± 0.7 kcal/mol

Reactant: CCc1ccc[nH]1.[NH4+]
Product: CCC1=CC=C[NH2+]1.N
Reaction energy: 10.4 ± 0.6 kcal/mol

Reactant: CCc1ccc[nH]1.[NH4+]
Product: CCC1C=CC=[NH+]1.N
Reaction energy: -1.2 ± 0.6 kcal/mol

Reactant: C#Cc1ccc[nH]1.CC(=O)[O-]
Product: CC(=O)O.[CH-]=C=C1C=CC=N1
Reaction energy: 0.6 ± 0.8 kcal/mol

Reactant: C#Cc1ccc[nH]1.CC(=O)[O-]
Product: [CH-]=C(OC(C)=O)c1ccc[nH]1
Reaction energy: 33.8 ± 0.8 kcal/mol

Reactant: C#Cc1ccc[nH]1.CC(=O)[O-]
Product: CC(=O)O/C=[C-]\c1ccc[nH]1
Reaction energy: 31.4 ± 0.8 kcal/mol

Reactant: C#Cc1ccc[nH]1.CC(=O)[O-]
Product: C#C[C-]=C=CC=N.CC(=O)O
Reaction energy: 62.3 ± 0.8 kcal/mol

Reactant: C#Cc1ccc[nH]1.CC(=O)[O-]
Product: [CH-]=C=C(/C=C\C=N)OC(C)=O
Reaction energy: 49.9 ± 0.8 kcal/mol

Reactant: FC(F)(F)c1ccc(-c2ccc[nH]2)cc1.[O-]O
Product: FC(F)(F)c1[c-]cc(-c2ccc[nH]2)cc1.OO
Reaction energy: 2.3 ± 1.2 kcal/mol

Reactant: COC(=O)c1ccc[nH]1.C[S-]
Product: CO/C([O-])=C1\C=CC=N1.CS
Reaction energy: 1.6 ± 0.8 kcal/mol

Reactant: COC(=O)c1ccc[nH]1.C[S-]
Product: [CH-]=CN/C(=C\SC)C(=O)OC
Reaction energy: 79.2 ± 0.8 kcal/mol

Reactant: Brc1ccc[nH]1.CC(=O)[O-]
Product: Brc1ccc[n-]1.CC(=O)O
Reaction energy: 1.1 ± 0.7 kcal/mol

Reactant: Brc1ccc[nH]1.CC(=O)[O-]
Product: CC(=O)Oc1ccc[nH]1.[Br-]
Reaction energy: -16.6 ± 0.8 kcal/mol

Reactant: Brc1ccc[nH]1.CC(=O)[O-]
Product: C[C@]1([O-])O[C@@H]2C=C[C@@]1(Br)N2
Reaction energy: 58.1 ± 0.7 kcal/mol

Reactant: Brc1ccc[nH]1.CC(=O)[O-]
Product: CC(=O)O/C=C\C=C=N.[Br-]
Reaction energy: 26.6 ± 0.8 kcal/mol

Reactant: FC(F)c1ccc[nH]1.[Br-]
Product: FC(Br)c1ccc[nH]1.[F-]
Reaction energy: 41.4 ± 0.7 kcal/mol

Reactant: FC(F)c1ccc[nH]1.[Br-]
Product: [NH-]/C(=C\C=C/Br)C(F)F
Reaction energy: 61.3 ± 0.7 kcal/mol

Reactant: Nc1ccc[nH]1.[NH4+]
Product: N.[NH3+]c1ccc[nH]1
Reaction energy: 0.6 ± 0.5 kcal/mol

Reactant: Nc1ccc[nH]1.[NH4+]
Product: N.[NH2+]=C1CC=CN1
Reaction energy: -12.5 ± 0.5 kcal/mol

Reactant: Nc1ccc[nH]1.[NH4+]
Product: N.[NH2+]=C1C=CCN1
Reaction energy: -9.4 ± 0.5 kcal/mol

Reactant: C=[NH2+].Fc1ccc[nH]1
Product: C=N.FC1=[NH+]C=CC1
Reaction energy: 10.8 ± 0.6 kcal/mol

Reactant: C=[NH2+].Fc1ccc[nH]1
Product: NC[N+]1=C(F)C=CC1
Reaction energy: -12.8 ± 0.6 kcal/mol

Reactant: FC(F)(F)c1ccc[nH]1.[NH4+]
Product: FC(F)(F)C1C=CC=[NH+]1.N
Reaction energy: 12.8 ± 0.7 kcal/mol

Reactant: FC(F)(F)c1ccc[nH]1.[NH4+]
Product: F.FC(F)=C1C=CC=[NH+]1.N
Reaction energy: 13.5 ± 0.7 kcal/mol

Reactant: FC(F)(F)c1ccc[nH]1.[NH4+]
Product: FC(F)(F)C1=[NH+]CC=C1.N
Reaction energy: 16.1 ± 0.7 kcal/mol

Reactant: NCc1ccc[nH]1.[N-]=[N+]=[N-]
Product: NCC1=C[C@H]2[N-]N=N[C@H]2N1
Reaction energy: 32.1 ± 0.8 kcal/mol

Reactant: NCc1ccc[nH]1.[N-]=[N+]=[N-]
Product: [N-]=N/N=C\C=C/C(=N)CN
Reaction energy: 56.2 ± 0.7 kcal/mol